Loss of formaldehyde: 6 computed examples (electronic energies, gas phase; reactants and products apart; closed-shell steps only)

reaction energy, barrier in kJ/mol
CCN(OC)C(N)=C=O>>C=O.CC/N=C(/N)C=O  -160 ± 3  84 ± 3
O=[N+]([O-])COO.[CH2-][S+](C)C>>C=O.CSC.O=NCOO  -139 ± 3  99 ± 3
C=C=C(C)OC(N=S)OC>>C=C=C(C)O/C=N/S.C=O  -22 ± 9  118 ± 9
C=C(CCO)C(C)([SiH3])Cl>>C=C(C)C(C)([SiH3])Cl.C=O  70 ± 3  181 ± 3
C=C(NOC)C(C)NC>>C=C(N)C(C)NC.C=O  -95 ± 3  197 ± 9
CN(C)OC(=C=O)CO>>C=O.CN(C)OC#CO  240 ± 3  241 ± 3